Partners for CO/C=C/C(=O)OC: lowest computed barriers found (gas phase, electronic energies; reactants and products apart; closed-shell steps only; machine-learned potential, ±0.7 kcal/mol)

- boron trifluoride → CF.CO/C=C/C(=O)OB(F)F (barrier 55.0 kcal/mol, reaction energy 14.5 kcal/mol)
- hydrogen chloride → CO/C(O)=C/C(Cl)OC (barrier 13.1 kcal/mol, reaction energy 9.0 kcal/mol)
- pyridine → CO/C(O)=C/C(OC)c1cccnc1 (barrier 51.9 kcal/mol, reaction energy 5.8 kcal/mol)
- hydrogen sulfide → COC(=O)CC(S)OC (barrier 42.8 kcal/mol, reaction energy -16.5 kcal/mol)
- diazomethane → COC(=O)[C@@H]1N=NC[C@H]1OC (barrier 14.2 kcal/mol, reaction energy -28.3 kcal/mol)
- hydrogen cyanide → [C-]#[N+]C(CC(=O)OC)OC (barrier 48.4 kcal/mol, reaction energy -3.2 kcal/mol)